Computed reactant, transition state and product (gas phase, electronic energies; machine-learned potential, ±0.05 eV)

C/N=N/C(C)Br → Br.C=C/N=N/C (loss of hydrogen bromide)

Start (Å)
C -0.6 -2.1 -1.1
N -0.6 -0.7 -0.9
N -0.2 -0.4 0.2
C -0.2 1.1 0.4
C 1.2 1.5 0.9
Br -1.6 1.5 1.6
H -0.2 -2.7 -0.2
H -1.6 -2.4 -1.3
H 0.0 -2.4 -2.0
H -0.4 1.6 -0.6
H 1.4 1.0 1.9
H 1.2 2.6 1.1
H 1.9 1.3 0.2

Saddle point (Å), 2.45 eV above the start
C -0.7 -2.0 -1.4
N -0.6 -0.6 -1.1
N 0.2 -0.4 -0.1
C 0.3 1.0 0.1
C 1.3 1.4 1.0
Br -1.4 1.1 2.5
H -0.1 -2.6 -0.8
H -1.8 -2.2 -1.3
H -0.5 -2.1 -2.5
H -0.4 1.7 -0.4
H 0.5 1.4 2.0
H 1.6 2.5 0.9
H 2.0 0.7 1.3

Product (Å), +0.76 eV from the start
C -0.6 -2.0 -1.5
N -0.5 -0.5 -1.2
N 0.4 -0.3 -0.3
C 0.5 1.1 -0.1
C 1.4 1.5 0.8
Br -1.6 1.2 3.2
H -0.0 -2.6 -0.8
H -1.7 -2.2 -1.3
H -0.4 -2.1 -2.5
H -0.1 1.7 -0.7
H -0.6 1.1 2.2
H 1.6 2.5 1.0
H 2.0 0.7 1.3

Changing bonds at start, saddle and product (Å; atoms numbered as listed): C4–Br6 1.95, 2.88, 3.96; C5–H11 1.09, 1.20, 2.51; Br6–H11 3.02, 1.99, 1.42